Computed reactant, transition state and product (electronic energies, gas phase; ±3 kJ/mol)

CS[C@@]1(C)CPO[C@@]1(C)N → C=C(N)C(C)(CPO)SC

Start (Å)
C 1.362 -1.598 1.905
S 0.132 -2.008 0.652
C -0.532 -0.399 0.075
C -1.762 -0.790 -0.740
C -0.888 0.507 1.267
P 0.617 1.575 1.540
O 1.400 0.986 0.221
C 0.503 0.392 -0.775
C -0.121 1.524 -1.579
N 1.223 -0.447 -1.664
H 1.666 -2.555 2.325
H 0.936 -0.992 2.703
H 2.224 -1.093 1.481
H -1.470 -1.380 -1.609
H -2.287 0.100 -1.083
H -2.445 -1.376 -0.128
H -1.129 -0.087 2.146
H -1.757 1.120 1.027
H 0.046 2.758 0.995
H -0.714 1.123 -2.395
H -0.748 2.166 -0.963
H 0.683 2.132 -1.994
H 1.938 0.076 -2.149
H 1.638 -1.229 -1.176

Saddle point (Å), 173 kJ/mol above the start
C 1.696 -1.371 1.567
S 0.118 -1.916 0.869
C -0.627 -0.429 0.107
C -1.973 -0.957 -0.436
C -0.886 0.736 1.073
P 0.658 1.646 1.744
O 1.590 1.767 0.493
C 0.146 0.025 -1.116
C 0.026 1.372 -1.615
N 0.954 -0.820 -1.682
H 2.285 -2.279 1.688
H 1.547 -0.886 2.526
H 2.204 -0.677 0.899
H -1.833 -1.805 -1.107
H -2.493 -0.163 -0.970
H -2.589 -1.270 0.405
H -1.440 0.336 1.924
H -1.553 1.433 0.561
H -0.081 2.880 1.796
H 0.404 1.504 -2.625
H -0.958 1.807 -1.476
H 0.747 1.849 -0.813
H 1.465 -0.567 -2.511
H 1.109 -1.712 -1.220

Product (Å), 67 kJ/mol from the start
C 1.911 -1.190 1.165
S 0.206 -1.755 0.977
C -0.673 -0.414 0.078
C -1.982 -1.097 -0.357
C -1.038 0.764 0.989
P 0.264 1.529 2.071
O 1.486 1.928 1.055
C 0.073 0.010 -1.181
C 0.137 1.282 -1.620
N 0.563 -1.042 -1.928
H 2.490 -2.091 1.357
H 2.024 -0.501 1.996
H 2.269 -0.723 0.251
H -1.790 -1.888 -1.076
H -2.635 -0.354 -0.816
H -2.489 -1.519 0.510
H -1.771 0.396 1.714
H -1.553 1.514 0.388
H -0.445 2.760 2.156
H 0.620 1.510 -2.561
H -0.383 2.087 -1.128
H 1.227 1.964 0.124
H 1.181 -0.803 -2.683
H 0.825 -1.863 -1.403

Bond lengths, start to saddle to product (Å; atoms in order): O7–C8 1.47, 2.78, 3.27; C9–H22 1.09, 1.18, 2.17; O7–H22 2.60, 1.56, 0.97


C=N/C(=C/O)NCOC#CN → C=NC(=CO)N=C.NC=C=O

Start (Å)
C -1.669 -0.139 -2.094
N -1.244 -0.601 -0.988
C 0.055 -1.135 -0.938
C 0.543 -2.012 -1.828
O 1.737 -2.634 -1.674
N 0.843 -0.846 0.215
C 1.550 0.393 0.174
O 0.704 1.572 0.110
C -0.035 1.713 1.184
C -0.705 1.819 2.179
N -1.451 1.896 3.318
H -1.045 -0.072 -2.987
H -2.691 0.216 -2.152
H -0.000 -2.321 -2.707
H 2.068 -2.351 -0.810
H 0.288 -0.914 1.060
H 2.173 0.480 1.063
H 2.144 0.447 -0.733
H -2.435 1.755 3.159
H -1.292 2.741 3.842

Saddle point (Å), 119 kJ/mol above the start
C -2.205 -0.450 -1.036
N -1.381 -0.836 -0.151
C -0.037 -1.030 -0.507
C 0.311 -1.787 -1.564
O 1.545 -2.243 -1.905
N 0.836 -0.588 0.513
C 2.057 -0.189 0.272
O 1.768 2.078 0.357
C 0.690 2.041 0.908
C -0.338 1.576 1.497
N -1.692 1.783 1.718
H -1.908 -0.202 -2.057
H -3.248 -0.357 -0.760
H -0.460 -2.173 -2.210
H 2.177 -2.034 -1.212
H 0.275 0.114 1.243
H 2.694 0.037 1.109
H 2.459 -0.151 -0.732
H -2.069 2.570 1.214
H -1.933 1.842 2.695

Product (Å), -46 kJ/mol from the start
C -2.129 -0.834 -1.847
N -1.376 -0.723 -0.828
C -0.016 -1.045 -0.977
C 0.385 -2.197 -1.549
O 1.654 -2.684 -1.583
N 0.840 -0.195 -0.250
C 1.861 0.286 -0.840
O 1.803 1.569 2.067
C 0.641 1.484 2.011
C -0.679 1.468 2.030
N -1.399 2.324 2.938
H -1.754 -1.102 -2.836
H -3.190 -0.650 -1.726
H -0.337 -2.900 -1.931
H 2.238 -2.075 -1.119
H -1.198 0.799 1.363
H 2.539 0.914 -0.272
H 2.069 0.111 -1.897
H -1.251 3.301 2.736
H -1.158 2.154 3.903

Bond lengths, start to saddle to product (Å; atoms in order): N6–H16 1.01, 1.16, 2.78; C7–O8 1.45, 2.29, 3.18; C10–H16 3.11, 1.61, 1.08


CC(C)=C=CSS → CC(C)=CC=S=S ([1,4] hydrogen shift)

Start (Å)
C 1.490 -0.630 -0.973
C 0.105 -0.147 -0.640
C -0.448 0.956 -1.498
C -0.580 -0.660 0.352
C -1.221 -1.139 1.382
S -1.138 -0.502 3.042
S 0.349 0.879 2.955
H 1.525 -1.000 -1.999
H 2.199 0.197 -0.902
H 1.809 -1.419 -0.300
H -1.446 1.249 -1.180
H -0.491 0.641 -2.542
H 0.209 1.827 -1.451
H -1.894 -1.985 1.314
H -0.368 1.909 2.478

Saddle point (Å), 86 kJ/mol above the start
C 1.160 -0.809 -1.061
C 0.069 0.075 -0.533
C -0.216 1.318 -1.318
C -0.542 -0.167 0.636
C -0.928 -1.140 1.493
S -0.978 -0.801 3.175
S -0.079 1.011 3.099
H 0.951 -1.080 -2.097
H 2.113 -0.274 -1.058
H 1.266 -1.712 -0.466
H -1.009 1.904 -0.865
H -0.505 1.057 -2.338
H 0.684 1.934 -1.391
H -1.395 -2.068 1.189
H -0.493 0.927 1.570

Product (Å), -63 kJ/mol from the start
C 0.405 -1.170 -1.204
C 0.073 0.125 -0.534
C 0.039 1.319 -1.435
C -0.175 0.266 0.790
C -0.143 -0.780 1.755
S -0.461 -0.605 3.366
S -0.934 1.203 3.870
H -0.296 -1.355 -2.020
H 1.399 -1.115 -1.652
H 0.380 -2.024 -0.535
H -0.197 2.228 -0.888
H -0.700 1.183 -2.225
H 1.006 1.449 -1.927
H 0.119 -1.798 1.501
H -0.418 1.249 1.177

Bond lengths, start to saddle to product (Å; atoms in order): S7–H15 1.34, 1.59, 2.74; C4–H15 3.34, 1.44, 1.08